Calculated reactions, lowest barriers found (gas phase, no zero-point energy; products apart)

Start: CCC(C)(N)O
* CCC(C)=O.N, Ea = 40.9 ± 0.4 kcal/mol; reaction energy 6.3 ± 0.4 kcal/mol  (loss of ammonia)
* CCC(C)=N.O, Ea = 52.0 ± 0.4 kcal/mol; reaction energy 11.3 ± 0.4 kcal/mol  (loss of water)
* C=C(N)CC.O, Ea = 56.6 ± 0.4 kcal/mol; reaction energy 15.6 ± 0.4 kcal/mol  (loss of water)
* C/C=C(\C)N.O, Ea = 57.1 ± 0.4 kcal/mol; reaction energy 15.7 ± 0.4 kcal/mol  (loss of water)
* C=C(O)CC.N, Ea = 71.1 ± 0.4 kcal/mol; reaction energy 18.0 ± 0.4 kcal/mol  (loss of ammonia)

* * *

Start: C#CCC(N)(O)CC(=O)OC
* C=C=C.COC(=O)CC(N)=O, Ea = 47.2 ± 0.8 kcal/mol; reaction energy 0.1 ± 0.8 kcal/mol
* C#CCC(=N)CC(=O)OC.O, Ea = 60.5 ± 0.8 kcal/mol; reaction energy 16.0 ± 0.8 kcal/mol  (loss of water)
* C#CCC(N)=O.COC(C)=O, Ea = 61.5 ± 0.8 kcal/mol; reaction energy -0.5 ± 0.8 kcal/mol
* C#CCC1(N)CC(=O)O1.CO, Ea = 62.4 ± 0.8 kcal/mol; reaction energy 26.4 ± 0.8 kcal/mol  (loss of methanol)
* C#CC/C(N)=C\C(=O)OC.O, Ea = 65.2 ± 0.8 kcal/mol; reaction energy 12.1 ± 0.8 kcal/mol  (loss of water)

* * *

Start: NC(O)CCl
* N.O=CCCl, Ea = 41.3 ± 0.4 kcal/mol; reaction energy 15.2 ± 0.3 kcal/mol  (loss of ammonia)
* NC(Cl)CO, Ea = 53.7 ± 0.3 kcal/mol; reaction energy 0.9 ± 0.3 kcal/mol
* N=CCCl.O, Ea = 59.1 ± 0.3 kcal/mol; reaction energy 16.1 ± 0.3 kcal/mol  (loss of water)
* N/C=C\Cl.O, Ea = 60.6 ± 0.3 kcal/mol; reaction energy 14.7 ± 0.3 kcal/mol  (loss of water)
* N/C=C/Cl.O, Ea = 65.3 ± 0.3 kcal/mol; reaction energy 18.6 ± 0.3 kcal/mol  (loss of water)
* Cl.NC1CO1, Ea = 67.0 ± 0.3 kcal/mol; reaction energy 32.8 ± 0.3 kcal/mol  (loss of hydrogen chloride)
* C=C(N)O.Cl, Ea = 68.0 ± 0.4 kcal/mol; reaction energy 14.3 ± 0.4 kcal/mol  (loss of hydrogen chloride)
* CCl.NC=O, Ea = 75.4 ± 0.4 kcal/mol; reaction energy 2.5 ± 0.3 kcal/mol  (loss of chloromethane)
* NC(=O)CCl.[H][H], Ea = 80.4 ± 0.4 kcal/mol; reaction energy 10.6 ± 0.3 kcal/mol  (loss of hydrogen)
* CCl.N=CO, Ea = 87.3 ± 0.4 kcal/mol; reaction energy 13.2 ± 0.3 kcal/mol  (loss of chloromethane)

* * *

Start: C=CCC(N)(O)CCC(C)=O
* C=CC.CC(=O)CCC(=N)O, Ea = 50.1 ± 0.8 kcal/mol; reaction energy 8.1 ± 0.8 kcal/mol  (loss of propene)
* C=CC.CC(=O)CCC(N)=O, Ea = 73.7 ± 0.8 kcal/mol; reaction energy -5.0 ± 0.8 kcal/mol  (loss of propene)
* C=CCC(N)(CC)OC(C)=O, Ea = 85.1 ± 0.8 kcal/mol; reaction energy -11.8 ± 0.8 kcal/mol
* C=CCC(=N)O.CCC(C)=O, Ea = 95.2 ± 0.8 kcal/mol; reaction energy 8.3 ± 0.8 kcal/mol